Computed reactions, easiest found (electronic energies, gas phase; relative to separate molecules; products apart, ions in contact; closed-shell steps only; machine-learned potential)

NS[C@@](Cl)(O[C@@H]1CN1)[C@@H](F)P
→ F.NS[C@](Cl)(C=P)O[C@@H]1CN1: Ea = 55.1 ± 0.8 kcal/mol   ΔE = 11.2 ± 0.8 kcal/mol  (loss of hydrogen fluoride)
→ ClC1CN1.NSC(=O)C(F)P: Ea = 56.9 ± 0.8 kcal/mol   ΔE = -1.1 ± 0.8 kcal/mol
→ C1=NC1.NS[C@](O)(Cl)[C@@H](F)P: Ea = 63.4 ± 0.8 kcal/mol   ΔE = 23.5 ± 0.8 kcal/mol
→ NS/C(Cl)=C(\F)P.OC1CN1: Ea = 68.8 ± 0.8 kcal/mol   ΔE = 18.0 ± 0.8 kcal/mol
C=C(C)C1=C=NN(C)S1
→ C=C(C)[C-](C#N)/[S+]=N/C: Ea = 6.9 ± 0.6 kcal/mol   ΔE = -28.7 ± 0.6 kcal/mol  (ring opening)
C=C1ONC1=C=S.O=C=C(O)S
→ C=C1ON/C1=C(/S)C(=O)C(O)=S: Ea = 0.8 ± 0.8 kcal/mol   ΔE = -61.3 ± 0.8 kcal/mol  (addition)
→ C=C1ON/C1=C(/S)C(=O)C(=O)S: Ea = 2.6 ± 0.8 kcal/mol   ΔE = -64.1 ± 0.8 kcal/mol  (addition)
→ CC1(C(=O)C(O)=S)ONC1=C=S: Ea = 10.7 ± 0.8 kcal/mol   ΔE = -46.0 ± 0.8 kcal/mol  (addition)
→ C=C1O[NH+]=C1C=S.O=C=C(O)[S-]: Ea = 15.1 ± 2.2 kcal/mol   ΔE = -11.3 ± 2.2 kcal/mol  (hydrogen transfer between molecules)
→ C=C1ONC1(C=S)C(=O)C(O)=S: Ea = 15.5 ± 2.2 kcal/mol   ΔE = -55.0 ± 0.9 kcal/mol  (addition)
→ O=C1CC2=C(NO2)C(=S)C1(O)S: Ea = 17.2 ± 0.8 kcal/mol   ΔE = -65.6 ± 0.8 kcal/mol  ([4+2] cycloaddition)
→ O=C(CC1ONC1=C=S)C(O)=S: Ea = 22.0 ± 2.2 kcal/mol   ΔE = -47.5 ± 0.8 kcal/mol  (addition)
→ CC1(OC(S)=C=O)ONC1=C=S: Ea = 31.1 ± 0.8 kcal/mol   ΔE = -25.3 ± 0.9 kcal/mol  (addition)
C[C@@H](O)[C@@H]1CN1
→ C=NCC(C)O: Ea = 70.2 ± 0.4 kcal/mol   ΔE = -7.8 ± 0.4 kcal/mol
→ C/C(O)=C/CN: Ea = 76.3 ± 0.4 kcal/mol   ΔE = -17.2 ± 0.4 kcal/mol
→ C1CN1.CC=O: Ea = 82.1 ± 0.4 kcal/mol   ΔE = 19.6 ± 0.4 kcal/mol  (loss of acetaldehyde)
→ C/C=C1/CN1.O: Ea = 82.7 ± 0.4 kcal/mol   ΔE = 24.9 ± 0.4 kcal/mol  (loss of water)
C=CCC(CC)N=O
→ C=CCO/N=C/CC: Ea = 33.7 ± 0.6 kcal/mol   ΔE = -5.5 ± 0.6 kcal/mol  ([3,3] sigmatropic shift)
→ C=CCO/N=C\CC: Ea = 34.4 ± 0.6 kcal/mol   ΔE = -5.3 ± 0.6 kcal/mol  ([3,3] sigmatropic shift)
→ C/C=C\N=O.C=CC: Ea = 57.8 ± 0.7 kcal/mol   ΔE = 20.7 ± 0.6 kcal/mol  (loss of propene)
COP(SC)C(C)C
→ C=O.CSPC(C)C: Ea = 77.1 ± 0.6 kcal/mol   ΔE = 33.0 ± 0.6 kcal/mol  (loss of formaldehyde)
→ COP(C)C(C)SC: Ea = 84.5 ± 0.6 kcal/mol   ΔE = 13.3 ± 0.6 kcal/mol
→ C.C=CP(OC)SC: Ea = 91.8 ± 2.1 kcal/mol   ΔE = 22.6 ± 0.6 kcal/mol  (loss of methane)